Lowest calculated barriers found (electronic energies, gas phase; relative to the pair in contact; products in contact; machine-learned potential)

{
 "reactant": "C=[N+]([O-])[O-].CC(=O)Cl",
 "reactions_kcal_mol": [
  {
   "product": "CC(=O)C[N+](=O)[O-].[Cl-]",
   "barrier": 2.8,
   "reaction_energy": -33.5,
   "error": 0.6,
   "type": "substitution at carbon"
  },
  {
   "product": "C=C([O-])Cl.C=[N+]([O-])O",
   "barrier": 6.8,
   "reaction_energy": 3.5,
   "error": 0.6,
   "type": "hydrogen transfer between molecules"
  },
  {
   "product": "C=C=O.C[N+](=O)[O-].[Cl-]",
   "barrier": 10.8,
   "reaction_energy": -11.0,
   "error": 0.7,
   "type": "loss of chloride"
  }
 ]
}

{
 "reactant": "C/[NH+]=C/[Si](C)(C)C.N",
 "reactions_kcal_mol": [
  {
   "product": "CNC(C)[Si](C)(C)[NH3+]",
   "barrier": 21.8,
   "reaction_energy": -18.0,
   "error": 0.6
  }
 ]
}

{
 "reactant": "CC(C)C.Cl[SiH]1C[NH2+]1",
 "reactions_kcal_mol": [
  {
   "product": "C[C+](C)C.C[SiH](N)Cl",
   "barrier": 19.9,
   "reaction_energy": -15.6,
   "error": 0.6
  },
  {
   "product": "C.C[C+](C)[SiH](Cl)CN",
   "barrier": 38.8,
   "reaction_energy": 31.7,
   "error": 0.6
  }
 ]
}

{
 "reactant": "F.[CH2-]C#CCl",
 "reactions_kcal_mol": [
  {
   "product": "F.[CH-]=C=CCl",
   "barrier": 16.8,
   "reaction_energy": 2.5,
   "error": 0.4
  },
  {
   "product": "C=C=CCl.[F-]",
   "barrier": 24.7,
   "reaction_energy": 16.8,
   "error": 0.3,
   "type": "hydrogen transfer between molecules"
  }
 ]
}

{
 "reactant": "C=[N+]([O-])[O-].CC(=O)C1=CCC1",
 "reactions_kcal_mol": [
  {
   "product": "C/C([O-])=C1\\CCC1C[N+](=O)[O-]",
   "barrier": 10.8,
   "reaction_energy": -13.0,
   "error": 0.8,
   "type": "addition"
  },
  {
   "product": "C/C([O-])=C1/C=CC1.C=[N+]([O-])O",
   "barrier": 25.6,
   "reaction_energy": 17.6,
   "error": 0.8,
   "type": "hydrogen transfer between molecules"
  },
  {
   "product": "C/C([O-])=C1/C=CC1.C[N+](=O)[O-]",
   "barrier": 27.6,
   "reaction_energy": 7.4,
   "error": 0.8,
   "type": "hydrogen transfer between molecules"
  },
  {
   "product": "CC([O-])=C=CCCC[N+](=O)[O-]",
   "barrier": 71.4,
   "reaction_energy": -3.5,
   "error": 0.8
  },
  {
   "product": "CC(=O)/C(=C/CC[O-])CN=O",
   "barrier": 73.2,
   "reaction_energy": -12.2,
   "error": 2.1
  }
 ]
}